Calculated reactions and barriers (gas phase, electronic energies; products apart; closed-shell steps only; machine-learned potential)

reactant: N[CH:2]([NH2:1])[NH:3]OCCl
product: ClCO[NH2:3].N[CH:2]=[NH:1]
bonds: broken N1–H4, C2–N3; formed N3–H4
reaction energy: 53 ± 2 kJ/mol
barrier: 233 ± 2 kJ/mol

reactant: NC(N)[NH:1][O:2][CH2:3][Cl:4]
product: NC(N)[NH:1][CH2:3][O:2][Cl:4]
bonds: broken N1–O2, C3–Cl4; formed N1–C3, O2–Cl4
reaction energy: 22 ± 2 kJ/mol
barrier: 242 ± 2 kJ/mol

reactant: N[CH:1](N)[NH:2][O:3]CCl
product: ClC[OH:3].N[C:1](N)=[NH:2]
bonds: broken C1–H4, N2–O3; formed O3–H4
reaction energy: -146 ± 2 kJ/mol
barrier: 255 ± 2 kJ/mol

reactant: NC(N)[NH:1]O[CH2:2][Cl:3]
product: NC(N)[N:1]1O[CH2:2]1.[ClH:3]
bonds: broken N1–H4, C2–Cl3; formed N1–C2, Cl3–H4
reaction energy: 94 ± 2 kJ/mol
barrier: 260 ± 2 kJ/mol

reactant: ClCON[CH:2]([NH2:1])[NH2:3]
product: ClCON[CH:2]=[NH:3].[NH3:1]
bonds: broken N1–C2, N3–H4; formed N1–H4
reaction energy: 59 ± 2 kJ/mol
barrier: 276 ± 2 kJ/mol

reactant: COc1c(Cl)o[cH:3][c:1]1[PH2:2]
product: COC1=C(Cl)O[C@H:3]2[C@@H:1]1[PH:2]2
bonds: broken P2–H4; formed C1–H4, P2–C3
reaction energy: 62 ± 3 kJ/mol
barrier: 250 ± 3 kJ/mol

reactant: COc1c(Cl)o[cH:2]c1[PH2:1]
product: COC1=C(Cl)O[CH2:2]C1=[PH:1]
bonds: broken P1–H3; formed C2–H3
reaction energy: 36 ± 3 kJ/mol
barrier: 285 ± 3 kJ/mol

reactant: Clc1occ([PH2:3])c1[O:2][CH3:1]
product: Clc1occ([PH:3][CH3:1])c1[OH:2]
bonds: broken C1–O2, P3–H4; formed C1–P3, O2–H4
reaction energy: -74 ± 3 kJ/mol
barrier: 351 ± 9 kJ/mol

reactant: COc1c([PH2:1])[cH:2]o[c:3]1Cl
product: COC1=C2[PH:1][C@@H:2]2O[C@H:3]1Cl
bonds: broken P1–H4; formed P1–C2, C3–H4
reaction energy: 136 ± 3 kJ/mol
barrier: 371 ± 3 kJ/mol

reactant: Pc1c(O[CH3:1])[c:3](Cl)o[cH:2]1
product: PC1=C2O[CH2:1][C:3]2(Cl)O[CH2:2]1
bonds: broken C1–H4; formed C1–C3, C2–H4
reaction energy: 126 ± 3 kJ/mol
barrier: 458 ± 3 kJ/mol

reactant: CC(=S)[CH:4](N)[O:3][NH:2]C#[CH:1]
product: C(=[CH2:1])=[NH:2].CC(=S)[C:4](N)=[O:3]
bonds: broken N2–O3, C4–H5; formed C1–H5
reaction energy: -264 ± 3 kJ/mol
barrier: 100 ± 3 kJ/mol

reactant: CC(=S)[CH:4]([O:3][NH:2]C#[CH:1])[NH2:5]
product: C(=[CH:1][NH2:5])=[NH:2].CC(=S)[CH:4]=[O:3]
bonds: broken N2–O3, C4–N5; formed C1–N5
reaction energy: -142 ± 3 kJ/mol
barrier: 142 ± 3 kJ/mol